Computed reactions and their energies (electronic energies, gas phase; relative to separate molecules; machine-learned potential, ±5 kJ/mol)

reactant: F[C:2]1=[CH:1]CC1.[O+](=[O:3])[O-:4]
product: F[C@:2]12CC[C@H:1]1[O:4]O[O:3]2
bonds: formed C1-O4, C2-O3
reaction energy: -280 kJ/mol